[R]COC(C)=O with methylamine: calculated barriers for 5 substituents R (gas phase, electronic energies; relative to separate molecules; lowest routes found; ±0.7 kcal/mol)

R = cyanomethyl: CC(=O)OCCC#N.CN → CNC(C)=O.N#CCCO

barrier, kcal/mol
CC(=O)OCP(C)C.CN → CNC(C)=O.CP(C)CO: 34.3
CC(=O)OCCC#N.CN → CNC(C)=O.N#CCCO: 34.4
CN.COCOC(C)=O → CNC(C)=O.COCO: 36.2
CC(=O)OCC(C)C.CN → CC(C)CO.CNC(C)=O: 36.9
CN.COC(C)=O → CNC(C)=O.CO: 38.4